Isomers, calculated energies in kcal/mol (gas phase, no zero-point energy; best shapes found; from a machine-learned potential, ±0.9 kcal/mol)

| isomer | energy |
|---|---|
| C=CC(=C)P1CCC1=C=CBr | 0.0 |
| C=C1[C@H](C)[C@@]2(C#CBr)CCP12 | 5.0 |
| C=PC(=C)C(C)C(=C)C#CBr | 12.7 |

| isomer | energy |
|---|---|
| CC(=O)OC(N)C(=O)NCC(F)F | 0.0 |
| C[C@]1(O)O[C@H](N)C(=O)N1CC(F)F | 6.8 |
| C=C(O)OC(N)C(=O)NCC(F)F | 25.9 |
| C=C1O[C@H](N)[C@@](O)(NCC(F)F)O1 | 33.4 |
| CC(=O)O[C@H]1N[C@]1(O)NCC(F)F | 39.9 |